O=S=O with 16 partners: lowest computed barriers found (gas phase, electronic energies; relative to separate molecules; closed-shell steps only)

- nitrone → CN1COS(=O)O1 (barrier 3 ± 2 kJ/mol, reaction energy -34 ± 2 kJ/mol)
- methylborane → CBO[SH]=O (barrier 6 ± 1 kJ/mol, reaction energy -114 ± 1 kJ/mol)
- formic acid → O=COS(=O)O (barrier 46 ± 2 kJ/mol, reaction energy +30 ± 2 kJ/mol)
- 2-methoxybutadiene → COC1=CCOS(=O)C1 (barrier 65 ± 3 kJ/mol, reaction energy -13 ± 3 kJ/mol)
- isoprene → CC1=CCOS(=O)C1 (barrier 67 ± 3 kJ/mol, reaction energy -17 ± 2 kJ/mol)
- performic acid → O=COOS(=O)O (barrier 74 ± 2 kJ/mol, reaction energy +9 ± 2 kJ/mol)
- 1,3-butadiene → O=S1CC=CCO1 (barrier 80 ± 2 kJ/mol, reaction energy -14 ± 2 kJ/mol)
- hydrazine → NNS(=O)O (barrier 86 ± 2 kJ/mol, reaction energy -2 ± 2 kJ/mol)
- phenol → O=C1C=CC=CC1S(=O)O (barrier 91 ± 3 kJ/mol, reaction energy +84 ± 3 kJ/mol)
- 1-methoxybutadiene → COC1C=CCOS1=O (barrier 92 ± 3 kJ/mol, reaction energy +13 ± 3 kJ/mol)
- hydrogen sulfide → O=S(O)S (barrier 127 ± 1 kJ/mol, reaction energy +17 ± 1 kJ/mol)
- N,N-dimethylvinylamine → CN(C)[C]CS(=O)O (barrier 137 ± 2 kJ/mol, reaction energy +128 ± 2 kJ/mol)
- hydrogen peroxide → O=S(O)OO (barrier 138 ± 1 kJ/mol, reaction energy -5 ± 2 kJ/mol)
- silane → O=[SH]O[SiH3] (barrier 144 ± 1 kJ/mol, reaction energy -63 ± 1 kJ/mol)
- pyridine → O=S1OC2C=CC1C=N2 (barrier 148 ± 3 kJ/mol, reaction energy +137 ± 3 kJ/mol)
- methyl vinyl ether → C=COS(=O)OC (barrier 235 ± 2 kJ/mol, reaction energy +14 ± 2 kJ/mol)